Lowest calculated barriers found (gas phase, no zero-point energy; products apart; closed-shell steps only)

Reactions of C/C(N)=C(\Br)[C@@H]1C[C@@H]1Cl
  CC(=N)/C(Br)=C/CCCl   ΔE -55 ± 3 kJ/mol   barrier 199 ± 3 kJ/mol

* * *

Reactions of C=C(F)C(C)(C)NC
  C=N.CC(C)=C(C)F   ΔE 62 ± 2 kJ/mol   barrier 232 ± 2 kJ/mol
  C=C(C)C(=C)F.CN   ΔE 72 ± 2 kJ/mol   barrier 302 ± 2 kJ/mol  (loss of methylamine)
  CN1C(C)(C)C1(C)F   ΔE 24 ± 2 kJ/mol   barrier 310 ± 2 kJ/mol
  C=CF.CN=C(C)C   ΔE 83 ± 2 kJ/mol   barrier 338 ± 2 kJ/mol
  CN[C@@]1(C)C[C@]1(C)F   ΔE 31 ± 2 kJ/mol   barrier 371 ± 9 kJ/mol
  C.C=C(F)/C(C)=N/C   ΔE 62 ± 2 kJ/mol   barrier 428 ± 2 kJ/mol  (loss of methane)

* * *

Reactions of C[SiH2]CN[C@@]1(C)CCC[C@@H]1C
  C[C@H]1CCC[C@]1(C)N[SiH](C)C   ΔE -139 ± 3 kJ/mol   barrier 316 ± 3 kJ/mol
  CCCCC/C(C)=N\C[SiH2]C   ΔE 26 ± 3 kJ/mol   barrier 409 ± 3 kJ/mol
  CCCC/C=C(\C)NC[SiH2]C   ΔE 49 ± 3 kJ/mol   barrier 455 ± 3 kJ/mol

* * *

Reactions of C1C[C@@H]2C[C@@H](CO2)O1
  OCC1CC=CCO1   ΔE 25 ± 1 kJ/mol   barrier 284 ± 1 kJ/mol
  OCCC1CC=CO1   ΔE 28 ± 1 kJ/mol   barrier 307 ± 1 kJ/mol
  OCCC1C=CCO1   ΔE 38 ± 2 kJ/mol   barrier 331 ± 1 kJ/mol
  OCC1C=CCCO1   ΔE 24 ± 1 kJ/mol   barrier 362 ± 1 kJ/mol
  O=CC1CCCCO1   ΔE -12 ± 1 kJ/mol   barrier 365 ± 8 kJ/mol
  C=C[C@@H]1C[C@H](O)CO1   ΔE 41 ± 1 kJ/mol   barrier 366 ± 1 kJ/mol
  C1C[C@@H]2CC[C@H](O1)O2   ΔE -30 ± 1 kJ/mol   barrier 381 ± 1 kJ/mol
  OC[C@@H]1C[C@H]2C[C@H]2O1   ΔE 67 ± 1 kJ/mol   barrier 393 ± 2 kJ/mol
  C[C@@H]1O[C@@H]2CO[C@H]1C2   ΔE 13 ± 1 kJ/mol   barrier 419 ± 1 kJ/mol